Ring opening, calculated barrier and reaction energy (gas phase, electronic energies; closed-shell steps only; from a machine-learned potential)

(barrier, reaction energy; kcal/mol)
O=C1N[C@H](CF)[C@@H]1S → [O-]C(=C/S)/[NH+]=C/CF: 53 ± 1, 36 ± 1
CC1=C2C=CCC2(O)C1 → C=C(C)C1=C(O)CC=C1: 33 ± 1, -25 ± 1
CC1(C)CSC1(O)F → CC(C)(C[S-])C(=[OH+])F: 63 ± 2, 58 ± 2
C=C(ON)N(C)C1CO1 → C=C(ON)/[N+](C)=C\C[O-]: 42 ± 1, 25 ± 1
COC(=O)[C@H]1C(=O)N[C@@H]1c1ccco1 → CO/C([O-])=C/C(=O)/[NH+]=C\c1ccco1: 44 ± 1, 14 ± 1
CCC1CCOCSC1 → C=[O+]CCC(CC)C[S-]: 71 ± 2, 68 ± 2
C=C1CC2(C)OC1=C2C → C=C1CC(C)=C(C)C1=O: 15 ± 1, -108 ± 1
C#CC1CC(=O)N1 → C#C/C=[NH+]/C(=C)[O-]: 48 ± 2, 32 ± 1
COc1ccc([C@H]2NC(=O)[C@H]2F)cc1 → COc1ccc(/C=[NH+]\C([O-])=C\F)cc1: 47 ± 1, 36 ± 1
C#C[C@H](F)[C@@H]1OC=C1C → C#CC(F)/C=C(\C)C=O: 30 ± 1, -25 ± 1
CC1=CN(P)/C1=N/SN → CC(=C=NSN)/C=N/P: 23 ± 1, -5 ± 1
CC#CC1CC(=O)N1 → C=C([O-])/[NH+]=C\C#CC: 53 ± 2, 41 ± 1
COC[C@H]1C(=O)N[C@H]1C → C/C=[NH+]\C([O-])=C\COC: 54 ± 1, 38 ± 1
CC[C@H]1C(C)=C(F)[C@@H]1S → CC/C=C(C)/C(F)=C/S: 31 ± 1, -8 ± 1
C[C@H]1C(=O)N[C@H]1CF → C/C=C([O-])/[NH+]=C\CF: 51 ± 1, 44 ± 1